Isomers by computed energy, kcal/mol (gas phase, electronic energies; best shapes found; ±0.6 kcal/mol)

N#CC[C@@H](O)[C@@H](O)CCl  0.0
N=C1C[C@@H](O)[C@H](CCl)O1  0.3
N=C1C[C@@H](O)[C@@H](O)[C@@H]1Cl  1.1